Calculated reaction path (electronic energies, gas phase; from a machine-learned potential, ±0.6 kcal/mol)

C/C(=C/[SiH3])C1CCC1 → CCC/C=C(\C)C=[SiH2]

Reactant (Å):
C -0.5 -2.0 -0.0
C -0.1 -0.9 0.6
C 0.1 -0.8 2.1
Si -0.7 -2.2 -1.8
C 0.3 0.4 -0.2
C 1.4 1.3 0.2
C 0.5 2.5 -0.2
C -0.7 1.6 -0.1
H -0.8 -2.8 0.6
H 1.1 -0.7 2.4
H -0.3 -1.7 2.6
H -0.4 0.1 2.5
H -1.3 -3.5 -2.1
H 0.6 -2.1 -2.6
H -1.6 -1.2 -2.4
H 0.4 0.1 -1.2
H 2.4 1.2 -0.2
H 1.5 1.3 1.3
H 0.6 3.4 0.3
H 0.7 2.7 -1.3
H -1.5 1.7 -0.8
H -1.1 1.7 0.9

Transition state (Å), 62.4 kcal/mol above it:
C -0.3 -2.1 0.1
C 0.4 -1.1 0.7
C 0.5 -1.0 2.2
Si -1.0 -1.7 -1.5
C 0.9 -0.0 -0.1
C 1.2 1.4 0.3
C 0.3 2.1 -0.7
C -1.0 1.3 -0.7
H -0.8 -2.8 0.7
H 1.5 -0.6 2.6
H 0.3 -1.9 2.7
H -0.3 -0.3 2.6
H -2.0 -2.7 -1.9
H -0.0 -1.6 -2.7
H -1.3 -0.2 -1.3
H 1.1 -0.2 -1.1
H 2.2 1.7 0.3
H 0.9 1.6 1.4
H 0.1 3.2 -0.4
H 0.8 2.1 -1.6
H -1.8 1.7 -1.4
H -1.4 1.1 0.3

Product (Å), at 12.3 kcal/mol:
C -0.3 -2.4 -0.1
C 0.1 -1.2 0.5
C -0.4 -0.9 1.9
Si -0.9 -2.6 -1.7
C 0.9 -0.3 -0.2
C 1.4 1.0 0.3
C 0.7 2.2 -0.5
C -0.8 2.2 -0.3
H -0.4 -3.3 0.6
H 0.1 -0.0 2.4
H -0.2 -1.8 2.6
H -1.4 -0.8 1.9
H -1.3 -4.0 -2.2
H -0.9 -1.5 -2.6
H -1.3 1.3 -0.5
H 1.3 -0.6 -1.1
H 2.5 1.1 0.1
H 1.2 1.2 1.3
H 1.2 3.1 -0.3
H 0.9 2.0 -1.6
H -1.2 3.0 -0.8
H -1.0 2.4 0.8

Changing bonds at start, saddle and product (Å; atoms numbered as listed): Si4–H15 1.48, 1.63, 4.11; C5–C8 1.55, 2.41, 3.08; C8–H15 3.74, 1.62, 1.09